Computed activation energies (gas phase, no zero-point energy; relative to separate molecules; closed-shell steps only; from a machine-learned potential)

# C/C=N\Cl.NN(Cl)C(=O)O

| product | barrier (eV) |
|---|---|
| CC(NCl)OC(=O)N(N)Cl | 0.45 ± 0.03 |

* * *

# CCON(C)C=C(C)C

| product | barrier (eV) |
|---|---|
| C/N=C/C(C)C.CC=O | 1.12 ± 0.03 |
| C=C(C)/C=N/C.CCO | 1.77 ± 0.09 |

* * *

# N[C@]12CCN(C[C@@H]1S)C2

| product | barrier (eV) |
|---|---|
| CCN1CC(=[NH2+])C([S-])C1 | 2.60 ± 0.03 |
| NC1CCN(CC=S)C1 | 2.91 ± 0.03 |
| N=C1CCN(CCS)C1 | 3.99 ± 0.03 |
| CCN1CC(=N)C(S)C1 | 4.17 ± 0.03 |
| CN1CCC(N)=C(S)C1 | 4.32 ± 0.09 |

* * *

# C[BH-](C)/[O+]=C/CC(F)F

| product | barrier (eV) |
|---|---|
| CB(C)OCCC(F)F | 0.56 ± 0.03 |
| CBOC(C)CC(F)F | 1.09 ± 0.03 |
| CBC.O/C=C/C(F)F | 3.17 ± 0.03 |